Easiest reactions found, calculated (electronic energies, gas phase; reactants and products apart; ±0.7 kcal/mol)

reaction, barrier, reaction energy (kcal/mol)
C/N=C(/N)S.CC1(O)C=C1F >> CN(C(N)=S)[C@@H]1[C@@H](F)[C@@]1(C)O  24.1  -55.2
CC(O)CC(=S)CSCO >> C=C(S)CC(C)O.OC=S  38.3  14.6
CC(O)CC(=S)CSCO >> C=C(S)CSCO.C=CO  48.1  31.8
CC(O)CC(=S)CSCO >> C[C@@H]1C[C@@](S)(CSCO)O1  49.6  12.0
CC(O)CC(=S)CSCO >> C=O.CC(O)CC(=S)CS  56.3  22.1
CC(O)CC(=S)CSCO >> C[C@@H](O)C[C@H]1CSCOS1  75.5  4.5
CC(O)CC(=S)CSCO >> C[C@@H]1C[C@@H](CSCO)SO1  78.3  6.8
CC(O)CC(=S)CSCO >> C.O=CCC(=S)CSCO  89.2  15.2